Computed reactions, easiest found (electronic energies, gas phase; reactants and products apart)

C=CC#N.CC1=NC(C)N1
→ C=CC(=N)C1(C)N=C(C)N1: activation energy 1.93 ± 0.03 eV; ΔE -0.55 ± 0.03 eV
→ C=C/C=N/C1(C)N=C(C)N1: activation energy 1.95 ± 0.03 eV; ΔE -0.39 ± 0.03 eV

---

CB/C=N/C(O)=S
→ CB/C=N/C(=O)S: activation energy 1.31 ± 0.02 eV; ΔE -0.13 ± 0.02 eV
→ CBC=N.O=C=S: activation energy 1.33 ± 0.02 eV; ΔE -0.33 ± 0.02 eV

---

C=C(C)/C(OCO)=C(/O)S
→ CC(C)=C(OCO)C(O)=S: activation energy 0.91 ± 0.03 eV; ΔE -0.62 ± 0.03 eV
→ C=C(C)C(=O)C(O)S.C=O: activation energy 1.76 ± 0.03 eV; ΔE 0.16 ± 0.03 eV
→ C=C(C)C(=C=S)OCO.O: activation energy 2.12 ± 0.03 eV; ΔE 0.82 ± 0.03 eV
→ C=C(C)/C(O)=C(/O)S.C=O: activation energy 2.17 ± 0.03 eV; ΔE 0.63 ± 0.03 eV
→ CC1(C)OCO/C1=C(\O)S: activation energy 2.33 ± 0.03 eV; ΔE -0.57 ± 0.03 eV

---

CCC(CC)NC(C)=O
→ CCC(CC)/N=C(\C)O: activation energy 1.99 ± 0.03 eV; ΔE 0.58 ± 0.03 eV
→ C=C(O)NC(CC)CC: activation energy 2.92 ± 0.03 eV; ΔE 1.19 ± 0.03 eV
→ CCC(CC)OC(C)=N: activation energy 3.06 ± 0.03 eV; ΔE 0.65 ± 0.03 eV
→ C=C=O.CCC(N)CC: activation energy 3.32 ± 0.03 eV; ΔE 1.89 ± 0.03 eV
→ C.CCC(CC)N=C=O: activation energy 3.73 ± 0.03 eV; ΔE 0.63 ± 0.03 eV
→ CC.CC/C=N/C(C)=O: activation energy 4.19 ± 0.03 eV; ΔE 1.23 ± 0.03 eV

---

C=CC#CC(N)(O)OC
→ C=CC#CC(=O)OC.N: activation energy 1.65 ± 0.03 eV; ΔE -0.17 ± 0.03 eV
→ C=CC#CC(=N)OC.O: activation energy 2.24 ± 0.03 eV; ΔE 0.23 ± 0.03 eV
→ C=CC#CC(=N)O.CO: activation energy 2.36 ± 0.03 eV; ΔE 0.40 ± 0.03 eV
→ C=C=C=C=C(N)OC.O: activation energy 2.85 ± 0.03 eV; ΔE 1.38 ± 0.03 eV
→ COCC=C=C=C(N)O: activation energy 3.12 ± 0.03 eV; ΔE 0.51 ± 0.03 eV
→ C=C/C=C1/OC1(N)OC: activation energy 3.20 ± 0.03 eV; ΔE 0.21 ± 0.03 eV

---

CO[SiH2][C@@H]1SN=C[C@@H]1C
→ CO[SiH2]C1[SH+][N-]C=C1C: activation energy 2.31 ± 0.03 eV; ΔE 1.73 ± 0.03 eV
→ CO[Si@@H]1C[C@@H](C)C=NS1: activation energy 3.03 ± 0.03 eV; ΔE -0.88 ± 0.03 eV
→ CO[SiH2][C@@H]1SN[C][C@@H]1C: activation energy 3.22 ± 0.03 eV; ΔE 1.51 ± 0.03 eV
→ CO[SiH2]C/C(C)=C\N=S: activation energy 3.35 ± 0.03 eV; ΔE 1.15 ± 0.09 eV
→ CO[SiH2]/C=C(\C)CN=S: activation energy 3.61 ± 0.09 eV; ΔE 1.62 ± 0.09 eV